Loss of formic acid, calculated reaction energy and barrier (electronic energies, gas phase; products apart; closed-shell steps only)

reaction energy, barrier in eV
- CCC(C)(S)OC=O → CCC(C)=S.O=CO: 0.48 ± 0.02, 1.09 ± 0.02
- CS[C@](C)(F)[C@H](S)OC=O → CSC(C)(F)C=S.O=CO: 0.53 ± 0.03, 1.36 ± 0.03
- C=CC(C)(S)C(O)O → C/C=C(\C)S.O=CO: -0.01 ± 0.02, 1.93 ± 0.02
- CCC(C)(S)OC=O → C/C=C(\C)S.O=CO: 0.64 ± 0.02, 1.95 ± 0.02
- O=CO[C@]1(CP)C[C@H]2C[C@H]21 → O=CO.PCC1=C[C@H]2C[C@@H]12: 1.15 ± 0.03, 2.11 ± 0.03
- C=C(CC=O)OC=O → C=C=CC=O.O=CO: 0.92 ± 0.01, 2.19 ± 0.01
- C=C(CC=O)OC=O → C#CCC=O.O=CO: 1.16 ± 0.01, 2.50 ± 0.01
- C=C(OC=O)C(C)O → C#CC(C)O.O=CO: 1.27 ± 0.01, 2.70 ± 0.01